Easiest reactions found, calculated (electronic energies, gas phase; products apart; closed-shell steps only; from a machine-learned potential)

Start: CC(=O)NC(N)Cc1cccs1

| product | barrier (kcal/mol) | reaction energy (kcal/mol) |
|---|---|---|
| CC(N)=O.N=CCc1cccs1 | 55.9 ± 0.8 | 20.3 ± 0.8 |
| C=C1CC=CS1.CC(=O)/N=C/N | 63.6 ± 0.8 | 38.7 ± 0.8 |
| C[C@@]1(O)N[C@@H](Cc2cccs2)N1 | 73.3 ± 0.8 | 30.0 ± 0.8 |
| C.NC(Cc1cccs1)N=C=O | 88.9 ± 0.8 | 17.3 ± 0.8 |
| CC(=O)/N=C/N.Cc1cccs1 | 89.8 ± 0.8 | 18.0 ± 0.8 |

Start: NCCCc1ccccc1

| product | barrier (kcal/mol) | reaction energy (kcal/mol) |
|---|---|---|
| C=CCc1ccccc1.N | 70.4 ± 0.7 | 15.1 ± 0.7 |
| NCC1CC12C=CCC=C2 | 90.0 ± 0.8 | 39.0 ± 0.7 |
| C1=CCC2(C=C1)CCCN2 | 90.7 ± 0.8 | 23.5 ± 0.7 |
| C=N.CCc1ccccc1 | 106.3 ± 0.7 | 21.9 ± 0.7 |
| NCCCC1=C=CC=CC1 | 110.5 ± 0.8 | 76.5 ± 0.7 |

Start: FCNC1CON1

| product | barrier (kcal/mol) | reaction energy (kcal/mol) |
|---|---|---|
| C=O.N=CNCF | 38.9 ± 2.1 | -35.2 ± 0.5 |
| C=NC1CON1.F | 48.6 ± 0.5 | 15.3 ± 0.5 |
| NOC/C=N/CF | 53.2 ± 0.5 | -5.5 ± 0.5 |
| C1=NOC1.NCF | 65.8 ± 0.5 | 10.1 ± 0.5 |

Start: O=C=C1SCSC(=O)S1

| product | barrier (kcal/mol) | reaction energy (kcal/mol) |
|---|---|---|
| O=C1SCSC12SC2=O | 35.9 ± 0.6 | -1.7 ± 0.6 |
| O=C1SCC(=O)C(=S)S1 | 57.4 ± 2.1 | -7.5 ± 0.6 |
| C=[S+]C([S-])=C=O.O=C=S | 58.0 ± 2.1 | 28.8 ± 0.6 |
| O=C1CSC1=S.O=C=S | 63.7 ± 2.2 | -9.1 ± 0.6 |

Start: C[C@]1(Br)CCCS[C@H]1O

| product | barrier (kcal/mol) | reaction energy (kcal/mol) |
|---|---|---|
| Br.CC1(C=O)CCCS1 | 29.8 ± 0.6 | 13.1 ± 0.7 |
| Br.CC1=CCCSC1O | 48.8 ± 0.6 | 21.8 ± 0.7 |
| Br.C=C1CCCSC1O | 49.1 ± 0.6 | 22.8 ± 0.7 |
| CC(Br)(C=O)CCCS | 53.4 ± 0.6 | 12.7 ± 0.7 |
| C=CC[C@](C)(Br)[C@H](O)S | 80.8 ± 2.1 | 21.5 ± 0.6 |
| C[C@](O)(Br)[C@H]1CCCS1 | 110.0 ± 0.6 | -0.5 ± 0.6 |

Start: N=C/N=C(\N)C(O)O

| product | barrier (kcal/mol) | reaction energy (kcal/mol) |
|---|---|---|
| N=C(/N=C\N)C(O)O | 8.8 ± 0.6 | 1.4 ± 0.6 |
| N=C/N=C(\N)C=O.O | 44.7 ± 0.6 | 11.1 ± 0.6 |